Computed reactant, transition state and product (gas phase, electronic energies; machine-learned potential, ±0.6 kcal/mol)

C[C@]1(CO)C=C[SiH2][Si@H]1F → C=C(C)/C=C\[SiH2][SiH](O)F

20
reactant, positions in Å
C -0.51 -0.58 1.95
C -0.24 -0.15 0.51
C -1.52 0.41 -0.12
O -1.99 1.48 0.68
C 0.19 -1.34 -0.33
C 0.97 -1.26 -1.43
Si 1.70 0.41 -1.84
Si 1.22 1.05 0.33
F 0.90 2.57 0.65
H -0.81 0.27 2.56
H -1.33 -1.31 1.98
H 0.37 -1.04 2.39
H -2.26 -0.39 -0.18
H -1.31 0.75 -1.14
H -2.74 1.88 0.25
H -0.20 -2.30 -0.01
H 1.19 -2.17 -1.97
H 0.95 1.12 -2.91
H 3.11 0.31 -2.25
H 2.28 0.62 1.27

20
transition state, 24 kcal/mol above the reactant
C -0.43 -1.11 1.90
C -0.41 -0.58 0.48
C -1.56 0.16 0.07
O -1.01 1.76 0.44
C 0.18 -1.52 -0.51
C 0.90 -1.17 -1.59
Si 1.35 0.62 -1.76
Si 0.71 1.35 0.35
F 1.09 2.95 0.31
H -0.91 -0.41 2.58
H -0.95 -2.07 1.97
H 0.59 -1.27 2.26
H -2.44 0.19 0.71
H -1.77 0.23 -0.99
H -1.32 2.59 0.05
H 0.02 -2.58 -0.30
H 1.26 -1.95 -2.25
H 0.50 1.34 -2.75
H 2.75 0.81 -2.18
H 1.42 0.99 1.60

20
product, -28 kcal/mol relative to the reactant
C -0.64 -1.57 1.88
C -0.71 -1.13 0.45
C -1.63 -0.26 0.01
O -0.52 2.86 0.51
C 0.27 -1.73 -0.46
C 0.97 -1.06 -1.40
Si 0.94 0.78 -1.69
Si 0.83 1.96 0.33
F 2.10 2.94 0.34
H -1.42 -1.11 2.48
H -0.73 -2.66 1.95
H 0.33 -1.30 2.31
H -2.33 0.20 0.69
H -1.71 -0.00 -1.03
H -0.84 3.36 -0.24
H 0.46 -2.79 -0.32
H 1.65 -1.64 -2.01
H -0.17 1.21 -2.57
H 2.20 1.13 -2.40
H 0.93 1.14 1.54

Changing bonds at start, saddle and product (Å; atoms numbered as listed): C2–Si8 1.90, 2.24, 3.47; C3–O4 1.42, 1.73, 3.35; O4–Si8 3.26, 1.78, 1.63